Easiest reactions found, calculated (gas phase, no zero-point energy; reactants and products apart; closed-shell steps only; ±0.6 kcal/mol)

From CC(=O)C(C)(O)CCN

| product | barrier (kcal/mol) | reaction energy (kcal/mol) | kind |
|---|---|---|---|
| C/C(O)=C(/C)O.C=CN | 66.5 | +36.4 |  |
| C=CC(C)(O)C(C)=O.N | 74.5 | +19.5 | loss of ammonia |
| C=C(O)C(C)(O)CCN | 74.8 | +16.8 | [1,3] hydrogen shift |
| C.CC1(O)CCNC1=O | 75.2 | -8.4 | loss of methane |
| C=CO.CC(=O)CCN | 87.1 | +26.6 |  |
| CC(=O)C(C)=O.CCN | 94.7 | +16.6 |  |
| CC(=O)CCN.CC=O | 95.8 | +17.3 | loss of acetaldehyde |
| C=N.CC(=O)C(C)(C)O | 111.3 | +22.6 |  |

---

From C/C=C1\CON1.CC(=S)OCl

| product | barrier (kcal/mol) | reaction energy (kcal/mol) | kind |
|---|---|---|---|
| CC(=O)SC(C)C1=NOC1.Cl | 12.2 | -71.6 |  |
| C=C(OCl)SC1(CC)CON1 | 36.9 | -10.4 | addition |